Computed reactant, transition state and product (gas phase, no zero-point energy; from a machine-learned potential, ±0.02 eV)

CC(C#N)SC1=CC1 → CC=C=NC1CC1=S ([3,3] sigmatropic shift)

Start (Å)
C -1.29 2.16 -0.60
C -0.54 0.96 -0.03
C 0.67 1.37 0.68
N 1.62 1.70 1.24
S -0.12 -0.16 -1.41
C 0.55 -1.46 -0.53
C 1.20 -2.58 -0.48
C 0.65 -2.09 0.83
H -0.68 2.68 -1.33
H -1.54 2.85 0.20
H -2.21 1.82 -1.08
H -1.17 0.40 0.66
H 1.71 -3.37 -0.99
H 1.32 -1.65 1.56
H -0.22 -2.58 1.26

Saddle point (Å), 1.49 eV above the start
C -0.78 2.34 -0.80
C -0.64 1.22 0.20
C 0.62 0.78 0.57
N 1.51 0.00 0.68
S -1.25 -0.59 -0.92
C -0.11 -1.64 -0.37
C 1.24 -1.58 -0.11
C 0.36 -2.37 0.84
H -0.05 2.22 -1.61
H -0.63 3.30 -0.32
H -1.77 2.31 -1.24
H -1.36 1.22 1.01
H 2.19 -1.74 -0.58
H 0.24 -1.96 1.84
H 0.38 -3.46 0.79

Product (Å), 0.61 eV from the start
C -0.79 2.52 -0.22
C -0.26 1.55 0.80
C 0.62 0.62 0.50
N 1.51 -0.17 0.21
S -1.14 -1.33 -2.01
C -0.09 -1.76 -0.89
C 1.22 -1.50 -0.27
C 0.16 -2.38 0.41
H -0.42 2.27 -1.22
H -0.48 3.54 0.01
H -1.88 2.50 -0.25
H -0.61 1.60 1.82
H 2.09 -2.01 -0.65
H -0.38 -1.96 1.26
H 0.38 -3.44 0.47

Bond lengths, start to saddle to product (Å; atoms in order): C2-S5 1.82, 2.22, 4.11; N4-C7 4.63, 1.79, 1.44


CC(N)/P(=C\[O-])=N/C#[S+] → C=CN.O/C=P/N=C=S

Start (Å)
C -0.11 -0.82 -1.98
C 0.23 0.18 -0.89
N 1.56 -0.07 -0.38
P -1.18 0.22 0.36
C -0.75 -1.30 1.33
O -0.66 -2.39 0.82
N -0.52 1.32 1.47
C -0.51 2.39 2.02
S -0.42 3.76 2.79
H -0.12 -1.84 -1.59
H 0.64 -0.76 -2.76
H -1.09 -0.62 -2.41
H 0.21 1.19 -1.30
H 1.80 0.57 0.37
H 1.65 -1.01 -0.03
H -0.63 -1.16 2.42

Saddle point (Å), 1.62 eV above the start
C 0.21 -1.03 -1.91
C 0.70 0.14 -1.30
N 1.80 0.16 -0.56
P -1.73 0.35 0.59
C -0.91 -1.10 1.01
O -0.81 -2.10 0.21
N -1.23 1.30 1.93
C -1.14 2.33 2.51
S -0.96 3.68 3.32
H -0.41 -1.61 -0.94
H 0.96 -1.79 -2.13
H -0.51 -0.87 -2.70
H 0.19 1.08 -1.41
H 2.03 0.97 -0.02
H 2.29 -0.69 -0.35
H -0.40 -1.17 1.99

Product (Å), 0.87 eV from the start
C -0.04 -1.21 -2.40
C 0.59 -0.09 -2.01
N 1.85 -0.02 -1.45
P -0.93 0.86 1.03
C -0.48 -0.72 1.45
O -0.27 -1.73 0.60
N -0.99 1.50 2.61
C -1.21 2.45 3.30
S -1.49 3.66 4.27
H -0.38 -1.44 -0.33
H 0.41 -2.19 -2.30
H -0.99 -1.15 -2.91
H 0.12 0.87 -2.17
H 2.01 0.77 -0.85
H 2.22 -0.88 -1.09
H -0.35 -1.01 2.48

Bond lengths, start to saddle to product (Å; atoms in order): C1-H10 1.09, 1.28, 2.11; C2-P4 1.88, 3.08, 3.53; O6-H10 2.52, 1.32, 0.98


CC(=O)CC1CCCCC1 → C=C(O)CC1CCCCC1 ([1,3] hydrogen shift)

Start (Å)
C -0.12 -0.46 1.09
C 0.89 -1.52 1.51
C 2.32 -1.06 1.22
C 2.49 -0.70 -0.25
C 1.47 0.35 -0.68
C 0.04 -0.11 -0.39
C -0.97 0.96 -0.81
C -2.40 0.49 -0.85
C -3.46 1.57 -0.90
O -2.70 -0.69 -0.84
H -1.13 -0.81 1.28
H 0.03 0.45 1.68
H 0.77 -1.74 2.58
H 0.69 -2.45 0.97
H 3.03 -1.84 1.50
H 2.55 -0.19 1.84
H 2.34 -1.60 -0.85
H 3.50 -0.35 -0.44
H 1.66 1.28 -0.14
H 1.58 0.57 -1.74
H -0.17 -1.01 -0.98
H -0.89 1.84 -0.17
H -0.74 1.32 -1.82
H -3.51 2.06 0.08
H -3.19 2.33 -1.63
H -4.42 1.13 -1.13

Saddle point (Å), 2.98 eV above the start
C -0.08 -0.41 1.12
C 0.89 -1.54 1.47
C 2.32 -1.16 1.13
C 2.45 -0.76 -0.34
C 1.47 0.37 -0.69
C 0.03 -0.01 -0.35
C -0.91 1.14 -0.69
C -2.36 0.80 -0.72
C -3.47 1.63 -1.01
O -2.77 -0.41 -0.57
H -1.10 -0.70 1.34
H 0.15 0.47 1.73
H 0.80 -1.79 2.52
H 0.61 -2.43 0.90
H 3.00 -1.98 1.35
H 2.63 -0.31 1.75
H 2.23 -1.62 -0.97
H 3.47 -0.45 -0.57
H 1.75 1.27 -0.12
H 1.56 0.62 -1.75
H -0.25 -0.87 -0.96
H -0.76 1.98 -0.00
H -0.69 1.54 -1.69
H -4.13 1.72 -0.15
H -3.36 2.56 -1.57
H -3.80 0.18 -1.04

Product (Å), 0.49 eV from the start
C -0.15 -0.15 1.02
C 0.78 -1.22 1.60
C 2.24 -0.93 1.24
C 2.41 -0.80 -0.27
C 1.47 0.26 -0.84
C 0.01 -0.03 -0.49
C -0.90 1.05 -1.07
C -2.35 0.77 -0.89
C -3.21 1.50 -0.17
O -2.71 -0.37 -1.55
H -1.18 -0.38 1.27
H 0.09 0.82 1.48
H 0.67 -1.27 2.68
H 0.50 -2.20 1.20
H 2.89 -1.72 1.63
H 2.55 0.00 1.71
H 2.18 -1.77 -0.74
H 3.44 -0.57 -0.52
H 1.75 1.24 -0.44
H 1.58 0.32 -1.93
H -0.27 -0.99 -0.94
H -0.67 2.01 -0.60
H -0.70 1.15 -2.14
H -4.25 1.24 -0.08
H -2.86 2.39 0.34
H -3.65 -0.53 -1.40

Changing bonds at start, saddle and product (Å; atoms numbered as listed): C9-H26 1.09, 1.49, 2.42; O10-H26 2.52, 1.27, 0.96